Isomers, calculated energies in kcal/mol (gas phase, electronic energies; best shapes found; ±0.4 kcal/mol)

[C-]#[N+]C(=C)O < C=[C-][N+]#CO < OC12CC1=N2
0.0, 37.9, 40.3